Calculated start, saddle point and product (electronic energies, gas phase; from a machine-learned potential, ±0.6 kcal/mol)

CS/C([O-])=N\CC#N → C[S-].N#CCN=C=O (dissociation)

Start (Å)
C 1.40 -1.12 -0.18
N 0.72 -0.76 1.04
C -0.18 0.18 0.97
O -0.87 0.67 1.85
C 2.15 -2.37 0.00
N 2.75 -3.36 0.08
H 0.73 -1.28 -1.04
H 2.13 -0.36 -0.50
C -1.91 1.94 -0.44
S -0.48 0.91 -0.80
H -2.09 1.82 0.63
H -2.77 1.60 -1.02
H -1.70 2.99 -0.67

Saddle point (Å), 26 kcal/mol above the start
C 1.35 -0.77 0.25
N 0.48 -0.53 1.36
C -0.10 0.24 2.04
O -0.72 0.92 2.80
C 1.35 -2.12 -0.19
N 1.34 -3.19 -0.65
H 0.78 0.42 -0.85
H 2.36 -0.40 0.46
C -1.52 1.23 -1.01
S 0.19 1.56 -1.54
H -1.64 1.39 0.06
H -1.80 0.20 -1.25
H -2.18 1.90 -1.55

Product (Å), 13 kcal/mol from the start
C 1.38 -0.76 0.16
N 0.77 -0.39 1.41
C 0.20 0.68 1.67
O -0.35 1.51 2.28
C 1.02 -2.14 -0.20
N 0.76 -3.22 -0.52
H 1.06 -0.05 -0.63
H 2.46 -0.72 0.24
C -1.60 1.14 -0.89
S 0.05 1.90 -0.95
H -2.14 1.45 0.00
H -1.53 0.04 -0.87
H -2.20 1.41 -1.77

Changing bonds at start, saddle and product (Å; atoms numbered as listed): C3–S10 1.93, 3.82, 2.89


C[C@H](C=S)[C@H](F)C=S → C/C=C/SS/C=C/F ([3,3] sigmatropic shift)

Start (Å)
C 0.45 -0.07 -1.76
C -0.09 -0.39 -0.36
C -1.55 -0.06 -0.31
S -2.75 -1.14 -0.26
C 0.69 0.41 0.69
F 2.04 0.13 0.55
C 0.28 0.03 2.08
S -0.90 0.76 2.90
H 1.52 -0.25 -1.81
H 0.26 0.98 -2.01
H -0.05 -0.69 -2.50
H 0.04 -1.46 -0.16
H -1.78 1.00 -0.36
H 0.55 1.48 0.53
H 0.82 -0.82 2.50

Saddle point (Å), 18 kcal/mol above the start
C 0.55 0.28 -1.77
C -0.19 -0.38 -0.63
C -1.53 -0.02 -0.38
S -2.44 -0.86 0.73
C 0.79 0.24 0.92
F 2.03 -0.25 0.64
C 0.14 -0.31 2.04
S -1.33 0.34 2.46
H 1.62 0.19 -1.66
H 0.29 1.34 -1.83
H 0.27 -0.19 -2.71
H 0.04 -1.43 -0.48
H -1.87 0.96 -0.71
H 0.73 1.30 0.73
H 0.44 -1.29 2.38

Product (Å), -4 kcal/mol from the start
C 0.03 0.15 -2.48
C -0.55 -0.50 -1.26
C -1.42 0.10 -0.45
S -2.11 -0.74 0.94
C 1.38 0.40 1.91
F 2.64 -0.04 1.88
C 0.40 -0.34 2.43
S -1.22 0.31 2.48
H 1.12 0.18 -2.41
H -0.35 1.16 -2.61
H -0.22 -0.43 -3.37
H -0.23 -1.51 -1.03
H -1.76 1.12 -0.62
H 1.26 1.39 1.51
H 0.59 -1.34 2.80

Changing bonds at start, saddle and product (Å; atoms numbered as listed): C2–C5 1.53, 1.94, 3.82; S4–S8 4.12, 2.37, 2.06